Calculated reactions, lowest barriers found (gas phase, electronic energies; reactants and products apart; closed-shell steps only; machine-learned potential)

From O=CC(/C=C/B(O)O)C(F)(F)F
→ C#CB(O)O.O/C=C/C(F)(F)F: ΔE 1.52 ± 0.04 eV, barrier 2.67 ± 0.04 eV
→ O/C=C(/C=C/B(O)O)C(F)(F)F: ΔE -0.07 ± 0.04 eV, barrier 2.81 ± 0.04 eV
→ F.O=CC(/C=C/B(O)O)=C(F)F: ΔE 0.98 ± 0.04 eV, barrier 3.04 ± 0.04 eV
→ OB(O)O[C@@H]1C=C[C@H]1C(F)(F)F: ΔE -0.66 ± 0.04 eV, barrier 3.61 ± 0.04 eV
→ C=O.OB(O)C=C=CC(F)(F)F: ΔE 1.52 ± 0.04 eV, barrier 3.77 ± 0.04 eV

---

From C#CC(=C)OC(S)NC
→ C#CC(C)=O.CNC=S: ΔE -0.50 ± 0.03 eV, barrier 1.08 ± 0.03 eV
→ C=C=C=C.CNC(=O)S: ΔE -0.29 ± 0.03 eV, barrier 2.01 ± 0.03 eV
→ C=C1OC(NC)SC1=C: ΔE -1.58 ± 0.03 eV, barrier 2.30 ± 0.09 eV

---

From CP(C)/C=C/C(C=O)C(N)=O
→ CP(C)/C=C/C=C\O.N=C=O: ΔE 0.81 ± 0.03 eV, barrier 1.94 ± 0.03 eV
→ CP(C)/C=C/C(C=O)C(=N)O: ΔE 0.58 ± 0.03 eV, barrier 2.07 ± 0.03 eV
→ CP(C)C/C=C/C=O.N=C=O: ΔE 0.49 ± 0.03 eV, barrier 2.37 ± 0.03 eV
→ CP(C)/C=C/C(=C\O)C(N)=O: ΔE 0.07 ± 0.03 eV, barrier 2.76 ± 0.03 eV
→ CP(C)/C=C/C(=C=O)C=O.N: ΔE 1.22 ± 0.03 eV, barrier 2.90 ± 0.03 eV
→ CP(C)/C=C/CC=O.N=C=O: ΔE 0.70 ± 0.03 eV, barrier 3.30 ± 0.03 eV

---

From B.CC#CCOCOC
→ C=C=CC.[BH3-]O/C=[O+]\C: ΔE -0.95 ± 0.03 eV, barrier 2.09 ± 0.03 eV

---

From COCOCOCC(=O)O
→ C=C(O)O.COCOC=O: ΔE 0.66 ± 0.02 eV, barrier 3.09 ± 0.02 eV
→ COCOCOC.O=C=O: ΔE -0.24 ± 0.02 eV, barrier 3.59 ± 0.02 eV
→ COCOCOC=C=O.O: ΔE 2.08 ± 0.02 eV, barrier 3.63 ± 0.02 eV
→ C=O.COCOCC(=O)O: ΔE 0.83 ± 0.02 eV, barrier 3.71 ± 0.02 eV
→ COCOCOC=C(O)O: ΔE 1.26 ± 0.02 eV, barrier 3.75 ± 0.02 eV
→ COCOCOC(=O)CO: ΔE 0.18 ± 0.02 eV, barrier 4.50 ± 0.02 eV

---

From CCOC(=O)C(C)=C=CO
→ CCOC(=O)/C(C)=C\C=O: ΔE -0.95 ± 0.02 eV, barrier 2.06 ± 0.02 eV
→ CCOC(=O)/C(C)=C/C=O: ΔE -1.00 ± 0.02 eV, barrier 2.18 ± 0.02 eV
→ C=C.CC(=C=CO)C(=O)O: ΔE 0.79 ± 0.02 eV, barrier 2.34 ± 0.02 eV
→ CCOc1oc(O)cc1C: ΔE -0.41 ± 0.02 eV, barrier 2.56 ± 0.02 eV
→ CC#CC=O.CCO.[C-]#[O+]: ΔE 1.45 ± 0.02 eV, barrier 2.69 ± 0.02 eV
→ C.CCOC(=O)C#CC=O: ΔE 0.92 ± 0.02 eV, barrier 3.89 ± 0.02 eV

---

From CC(=O)NC(C=O)/C=C/CC(=O)O
→ C/C(O)=[NH+]/C(/C=C/CC(=O)O)=C/[O-]: ΔE 1.26 ± 0.04 eV, barrier 1.35 ± 0.04 eV
→ C/C(O)=N\C(C=O)/C=C/CC(=O)O: ΔE 0.46 ± 0.04 eV, barrier 1.95 ± 0.04 eV
→ C=CCC(C=O)NC(C)=O.O=C=O: ΔE -0.27 ± 0.04 eV, barrier 2.03 ± 0.04 eV
→ CC(=O)NC(/C=C/CC(=O)O)=C/O: ΔE 0.13 ± 0.04 eV, barrier 3.01 ± 0.04 eV
→ C/C=C/C(C=O)NC(C)=O.O=C=O: ΔE -0.27 ± 0.04 eV, barrier 3.29 ± 0.04 eV
→ C.O=C=NC(C=O)/C=C/CC(=O)O: ΔE 0.70 ± 0.04 eV, barrier 3.76 ± 0.04 eV

---

From C=CC(C=O)C(=O)OC
→ C/C=C(/C=O)C(=O)OC: ΔE -0.26 ± 0.02 eV, barrier 2.42 ± 0.02 eV
→ C/C=C(\C=O)C(=O)OC: ΔE -0.27 ± 0.02 eV, barrier 2.43 ± 0.02 eV
→ C=C/C(=C/O)C(=O)OC: ΔE -0.30 ± 0.02 eV, barrier 2.65 ± 0.02 eV
→ C=C/C(=C\O)C(=O)OC: ΔE -0.07 ± 0.02 eV, barrier 2.71 ± 0.02 eV
→ C=C/C(C=O)=C(\O)OC: ΔE 0.58 ± 0.02 eV, barrier 2.72 ± 0.02 eV
→ COC1OCC=C1C=O: ΔE 0.60 ± 0.02 eV, barrier 3.41 ± 0.09 eV

---

From O=C(O)CCOCOC[SiH3]
→ C[SiH2]OCOCCC(=O)O: ΔE -2.03 ± 0.03 eV, barrier 2.72 ± 0.03 eV
→ OC(O)=CCOCOC[SiH3]: ΔE 1.01 ± 0.03 eV, barrier 3.30 ± 0.03 eV
→ C1OC[SiH2]O1.CCC(=O)O: ΔE -1.38 ± 0.03 eV, barrier 3.30 ± 0.03 eV
→ C=O.O=C(O)CCOC[SiH3]: ΔE 0.65 ± 0.03 eV, barrier 3.31 ± 0.03 eV
→ CCOCOC[SiH3].O=C=O: ΔE -0.29 ± 0.03 eV, barrier 3.36 ± 0.03 eV

---

From O=CCOCOCB(O)O
→ C=CO.O=COCB(O)O: ΔE -0.10 ± 0.03 eV, barrier 2.78 ± 0.03 eV
→ O/C=C/OCOCB(O)O: ΔE 0.62 ± 0.03 eV, barrier 3.30 ± 0.03 eV
→ COCC=O.O=CB(O)O: ΔE 0.78 ± 0.03 eV, barrier 3.89 ± 0.03 eV

---

From O=CC1NP1O.O=NC1BO1
→ O=C[C@@H]1BO[C@@H](N=O)P(O)N1: ΔE -2.44 ± 0.03 eV, barrier 0.72 ± 0.03 eV

---

From C=CO.COCOCO
→ COCOCOC(C)O: ΔE -0.90 ± 0.02 eV, barrier 2.07 ± 0.02 eV
→ COCOCOCCO: ΔE -0.46 ± 0.02 eV, barrier 2.80 ± 0.02 eV
→ C=COCOCOC.O: ΔE -0.03 ± 0.02 eV, barrier 3.04 ± 0.02 eV
→ CCC(O)OCOCO: ΔE -1.31 ± 0.02 eV, barrier 3.71 ± 0.02 eV